Calculated relative energies of isomers, kJ/mol (gas phase, no zero-point energy; best shapes found; from a machine-learned potential, ±2 kJ/mol)

| isomer | energy |
|---|---|
| CN1CCC(N)CC1(C)C | 0 |
| C[C@@H]1C[C@@H](N)CCN(C)C1 | 31 |
| CN(CCC=N)C(C)(C)C | 81 |

| isomer | energy |
|---|---|
| C/C(O)=C\C(N)Cl | 0 |
| CC(=O)CCNCl | 72 |
| C/C(O)=C\CNCl | 116 |